Easiest reactions found, calculated (gas phase, no zero-point energy; reactants and products apart; closed-shell steps only; ±0.6 kcal/mol)

**CC(=O)OCC(N)=O.P**
  CC(O)(P)OCC(N)=O   barrier 58.7 kcal/mol, reaction energy 4.2 kcal/mol
  CC(=O)OCC(N)OP   barrier 62.4 kcal/mol, reaction energy -2.8 kcal/mol
  CC(OP)OCC(N)=O   barrier 69.1 kcal/mol, reaction energy -1.9 kcal/mol
  CC=O.NC(=O)COP   barrier 73.1 kcal/mol, reaction energy 9.8 kcal/mol


**CC1=CON1.N#COC1=NOC=N1**
  C[C@@]12NO[C@@H]1N1O[C@@H]2N=C1OC#N   barrier 16.8 kcal/mol, reaction energy -5.2 kcal/mol


**C=Cc1ccc(CN)o1**
  C=CC(=O)/C=C\C=C/N   barrier 79.2 kcal/mol, reaction energy 11.3 kcal/mol
  C=CC1=CCC2(CN2)O1   barrier 87.4 kcal/mol, reaction energy 27.1 kcal/mol
  C=Cc1ccco1.C=N   barrier 90.9 kcal/mol, reaction energy 25.5 kcal/mol
  C=CC1=CC/C(=C/N)O1   barrier 92.8 kcal/mol, reaction energy 13.3 kcal/mol
  C=C=C1CC=C(CN)O1   barrier 102.8 kcal/mol, reaction energy 34.7 kcal/mol


**B[C@@H](COC[C@@H]1CN1)C(=C)S**
  BC(COC/C=[NH+]/[CH2-])C(=C)S   barrier 51.4 kcal/mol, reaction energy 20.9 kcal/mol
  CC1=[S+][BH2-][C@H]1COC[C@@H]1CN1   barrier 57.3 kcal/mol, reaction energy -11.4 kcal/mol
  CC(=S)[C@H]1[BH2-][O+](C[C@@H]2CN2)C1   barrier 58.6 kcal/mol, reaction energy -12.7 kcal/mol
  BC(CO/C=C\CN)C(=C)S   barrier 73.9 kcal/mol, reaction energy -11.9 kcal/mol